Calculated reactions and barriers (gas phase, electronic energies; reactants and products apart; closed-shell steps only)

reactant: C=C1C(=O)C(=O)O[N:1]=C1[OH:2]
product: C=C1C(=O)C(=O)O[NH:1]C1=[O:2]
bonds: broken O2–H3; formed N1–H3
barrier: 41 ± 1 kcal/mol
reaction energy: -2 ± 1 kcal/mol

reactant: O=C1ON=C(O)C(=[CH2:1])C1=[O:2]
product: O=C1ON=C(O)C2=C1[O:2][CH2:1]2
bonds: formed C1–O2
barrier: 52 ± 1 kcal/mol
reaction energy: 26 ± 1 kcal/mol

reactant: C=C1C(=[O:1])[C:2](=O)[O:3]N=[C:4]1O
product: C=C1C(=[C:2]=O)[O:1][C:4]1(O)N=[O:3]
bonds: broken C2–O3; formed O1–C4
barrier: 93 ± 1 kcal/mol
reaction energy: 69 ± 1 kcal/mol


reactant: C[N:1]([CH3:2])[S:3]C(NS)=[NH:4]
product: C[N:1]=[CH2:2].SNC(=[S:3])[NH2:4]
bonds: broken N1–S3, C2–H5; formed N4–H5
barrier: 46 ± 1 kcal/mol
reaction energy: -3 ± 1 kcal/mol


reactant: C=[C:1](CO)[NH2:2].COC(C)(N)[CH3:3]
product: C=[C:1](CO)[CH2:3]C(C)(N)OC.[NH3:2]
bonds: broken C1–N2, C3–H4; formed C1–C3, N2–H4
barrier: 87 ± 1 kcal/mol
reaction energy: -1 ± 1 kcal/mol


reactant: CC(N)[C:1]1(O)[O:2][CH2:3][O:4]1
product: CC(N)[C:1](O)=[O:2].[CH2:3]=[O:4]
bonds: broken C1–O4, O2–C3
barrier: 28 ± 1 kcal/mol
reaction energy: -7 ± 1 kcal/mol

reactant: OC1([CH:2]([CH3:1])[NH2:3])OCO1
product: OC1([CH:2]=[CH2:1])OCO1.[NH3:3]
bonds: broken C1–H4, C2–N3; formed N3–H4
barrier: 73 ± 1 kcal/mol
reaction energy: 21 ± 1 kcal/mol


reactant: CN1C[C@@:2](O)(C=[CH2:1])[C@H:3]1[NH2:4]
product: CN(C/[C:2](O)=C/[CH3:1])[CH:3]=[NH:4]
bonds: broken C2–C3, N4–H5; formed C1–H5
barrier: 46 ± 1 kcal/mol
reaction energy: -19 ± 1 kcal/mol

reactant: C=C[C@@:1]1([OH:2])[C@@H](N)N(C)[CH2:3]1
product: C=C[C:1](C(N)N(C)[CH3:3])=[O:2]
bonds: broken C1–C3, O2–H4; formed C3–H4
barrier: 76 ± 1 kcal/mol
reaction energy: -11 ± 1 kcal/mol

reactant: C=C[C@:1]1([OH:2])CN(C)[C@@H:3]1N
product: C=C[C:1](CN(C)[CH2:3]N)=[O:2]
bonds: broken C1–C3, O2–H4; formed C3–H4
barrier: 82 ± 1 kcal/mol
reaction energy: -9 ± 1 kcal/mol

reactant: C=C[C@]1(O)C[N:1](C)[C@@H:2]1[NH2:3]
product: C=CC(O)(C[NH:1]C)[CH:2]=[NH:3]
bonds: broken N1–C2, N3–H4; formed N1–H4
barrier: 90 ± 1 kcal/mol
reaction energy: -7 ± 1 kcal/mol

reactant: N[C@H]1N([CH3:3])C[C@@]1(O)[CH:2]=[CH2:1]
product: N[C@H]1N2C[C@@]1(O)[C@@H:2]([CH3:1])[CH2:3]2
bonds: broken C3–H4; formed C1–H4, C2–C3
barrier: 97 ± 1 kcal/mol
reaction energy: -6 ± 1 kcal/mol


reactant: O=C[C@@:1]12CO[C@@H:2]([O:3]1)[C@H:4]2O
product: O=C/[C:1](CO[CH:2]=[O:3])=[CH:4]\O
bonds: broken C1–O3, C2–C4
barrier: 49 ± 2 kcal/mol
reaction energy: -36 ± 1 kcal/mol

reactant: C(=[O:1])[C@@:2]12CO[C@@H](O1)[C@H:3]2[OH:4]
product: C(/[OH:1])=[C:2]1/COC([CH:3]=[O:4])O1
bonds: broken C2–C3, O4–H5; formed O1–H5
barrier: 49 ± 1 kcal/mol
reaction energy: -10 ± 1 kcal/mol